Ring opening, calculated reaction energy and barrier (electronic energies, gas phase; closed-shell steps only; from a machine-learned potential)

(reaction energy, barrier; kJ/mol)
- Cl[C@]1([C@@H]2CC=N2)NO1 → C=C/N=C/C1(Cl)NO1: -22 ± 2, 146 ± 2
- CP1=NC=1F → C/P=N/[C]F: 68 ± 2, 145 ± 1
- FC1=C(Br)C1[SiH3] → F/C([C]Br)=C/[SiH3]: 44 ± 9, 69 ± 2
- CC1=C(O)C1(O)Cl → C/C([C]O)=C(/O)Cl: 13 ± 2, 126 ± 2
- C/C=C(/CC)C1OP1 → C/C=C(\C=[PH+]\[O-])CC: -41 ± 2, 122 ± 9
- NC1=C2CN2O1 → NC(=O)C1=NC1: -359 ± 2, 11 ± 2
- NC1=C2CN2O1 → C=C1[N-]OC1=[NH2+]: -99 ± 2, 106 ± 2
- N[C@H]1N[C@H]1CS → N/C=[NH+]\[CH-]CS: 85 ± 2, 215 ± 2
- C=C1N2OC(=S)CCP12 → C=C1[N+]#P1CCC(=O)[S-]: -3 ± 9, 43 ± 9
- CN1C=C=NC1Cl → C/N=C/[C]/N=C\Cl: -41 ± 9, 58 ± 9
- CC1(F)OC=C1N=O → C/C(F)=C(\C=O)N=O: -70 ± 2, 89 ± 3
- O=C=C/N=C1\C=CC1 → C=CC=C=NC=C=O: 8 ± 2, 163 ± 2
- O=C=C1CSCOC1F → C=[S+]CC(=C=O)C([O-])F: 250 ± 3, 255 ± 3
- CSC1=C=C/C1=N\N → CSC#CC=C=NN: -164 ± 2, 88 ± 2
- O[C@H]1N[C@@]1(P)C(F)=S → O/C=[NH+]/C(P)=C(/F)[S-]: -25 ± 2, 82 ± 2